Calculated relative energies of isomers, kcal/mol (gas phase, no zero-point energy; best shapes found; ±0.8 kcal/mol)

isomer,energy
O=C1OCC[C@@H](OC(F)(F)F)[C@H]1F,0.0
O=CC(C(=O)OCCF)C(F)(F)F,7.3
O=C(/C=C/OC(F)(F)F)OCCF,9.4
OC(=C=COC(F)(F)F)OCCF,52.2

isomer,energy
C=CCC#CC(N)C(Cl)=C=O,0.0
N/C=C1\CCC=C1OC#CCl,0.7
C=CC/C(=C/C=N)OC#CCl,20.5
C=CCC(=C=CN)OC#CCl,37.5
N/C=C1/C[C@@H]2C[C@]12OC#CCl,38.1
C=CCC(N)C#COC#CCl,58.0

isomer,energy
O=C(F)CCC(O)=C=CF,0.0
O=C(C#CF)CCC(O)F,25.0
O[C@@]1(C#CF)CC[C@@H](F)O1,25.4

isomer,energy
COCC1(F)C=CC=[NH+]1,0.0
COCC1C=C[NH+]=C1F,0.2
COCC1[CH+]CN=C1F,57.3